Computed activation energies (gas phase, electronic energies; relative to separate molecules; closed-shell steps only; ±0.8 kcal/mol)

reactant: CC(CO)=[NH:2].NNSC(=O)[SH:1]
product: CC(CO)=[NH2+:2].NNSC(=O)[S-:1]
bonds: broken S1–H3; formed H3–N2
barrier: 3.1 kcal/mol

reactant: NNS[C:1](S)=[O:2].OCC([CH3:3])=[NH:4]
product: NNS[C:1](S)([OH:2])[NH:4]C(CO)=[CH2:3]
bonds: broken C3–H5; formed C1–N4, O2–H5
barrier: 50.7 kcal/mol

reactant: C[C:3](CO)=[NH:4].NNSC(=[O:1])[SH:2]
product: C[CH:3](CO)[NH:4][O:1]C(SNN)=[S:2]
bonds: broken S2–H5; formed O1–N4, H5–C3
barrier: 60.8 kcal/mol

reactant: O1PN1[CH:4]=[S:3].OC(C12O[S+]1[CH-:2]2)=[O:1]
product: O[C-]1C23O[S+]2[CH:2]3[S:3][CH:4](N2OP2)[O:1]1
bonds: formed O1–C4, C2–S3
barrier: 29.5 kcal/mol

reactant: OC(C12O[S+]1[CH-:2]2)=[O:1].S=CN1O[PH:3]1
product: O[C-](C12O[S+]1[CH:2]2[P:3]1ON1C=S)[OH:1]
bonds: broken P3–H4; formed O1–H4, C2–P3
barrier: 39.0 kcal/mol

reactant: O1PN1[CH:4]=[S:3].[CH-]1[S+]2OC12C(=[O:1])[OH:2]
product: [CH-]1[S+]2OC12C([O:1][S:3][CH2:4]N1OP1)=[O:2]
bonds: broken O2–H5; formed O1–S3, H5–C4
barrier: 42.1 kcal/mol

reactant: CC(C)(O)[C@H:1](CF)[C@:2](C)(O)[F:3]
product: CC(C)(O)/[C:1](CF)=[C:2](/C)O.[FH:3]
bonds: broken C1–H4, C2–F3; formed F3–H4
barrier: 57.9 kcal/mol

reactant: C[C@@](O)(F)[C@@H:3](CF)[C:1](C)(C)[OH:2]
product: CC(O)(F)[C:3](CF)=[C:1](C)C.[OH2:2]
bonds: broken C1–O2, C3–H4; formed O2–H4
barrier: 70.8 kcal/mol

reactant: CC(C)(O)[C@H:1](CF)[C@@:2](C)(F)[OH:3]
product: CC(C)(O)/[C:1](CF)=[C:2](\C)F.[OH2:3]
bonds: broken C1–H4, C2–O3; formed O3–H4
barrier: 79.4 kcal/mol

reactant: C[C@](O)(F)[C@H](CF)[C:1](C)([CH3:2])[OH:3]
product: C[C@](O)(F)[C@H](CF)[C:1](C)=[O:3].[CH4:2]
bonds: broken C1–C2, O3–H4; formed C2–H4
barrier: 89.0 kcal/mol

reactant: CC(C)(O)[C@H](CF)[C@:1](F)([CH3:2])[OH:3]
product: CC(C)(O)C(CF)[C:1](F)=[O:3].[CH4:2]
bonds: broken C1–C2, O3–H4; formed C2–H4
barrier: 92.4 kcal/mol

reactant: CC(C)(O)[C@H:1](CF)[C@@:2](C)(F)[OH:3]
product: CC(C)(O)[CH2:1]CF.C[C:2](F)=[O:3]
bonds: broken C1–C2, O3–H4; formed C1–H4
barrier: 93.6 kcal/mol